Calculated reactions, lowest barriers found (gas phase, electronic energies; from a machine-learned potential)

From CC1CNSNO1
1. CC([O-])CN[S+]=N; barrier 39.3 ± 2.1 kcal/mol, energy change 34.3 ± 2.1 kcal/mol  (ring opening)
2. CC1CN[NH+]([S-])O1; barrier 58.2 ± 2.1 kcal/mol, energy change 27.3 ± 0.5 kcal/mol  ([1,2] shift of a group)
3. C=NSNOCC; barrier 111.3 ± 0.5 kcal/mol, energy change 16.6 ± 0.5 kcal/mol